Calculated relative energies of isomers, eV (electronic energies, gas phase; best shapes found; ±0.02 eV)

CC(=O)/C(O)=C(/C)N  0.00
CC(=N)C(O)C(C)=O  0.08
CC(=N)C(=O)C(C)O  0.21
CC(=N)/C(O)=C(/C)O  0.24
CC(=O)[C@H]1O[C@@]1(C)N  0.70
CC1=C(O)C(C)(O)N1  1.26

C[C@]1(N)S[C@@]1(O)C=O  0.00
C=C(N)C(O)(S)C=O  0.20
N=C1C[C@H](O)[C@]1(O)S  0.56
C=C(N)C([OH2+])([S-])C=O  1.45